Substituent effects on [R]CC(=N)OC (loss of methanol), computed (electronic energies, gas phase; products apart; closed-shell steps only; lowest routes found; ±0.6 kcal/mol)

R = mercapto: COC(=N)CS → CO.N=C=CS

barrier, reaction energy (kcal/mol)
R = carbamoyl, 71, 36
R = methylsulfonyl, 72, 39
R = silyl, 74, 34
R = trifluoromethyl, 75, 40
R = trimethylsilyl, 76, 34
R = vinyl, 77, 36
R = fluoromethyl, 77, 39
R = mercapto, 78, 40
R = bromo, 79, 43
R = acetamido, 80, 43
R = dimethylphosphino, 80, 37
R = tert-butyl, 82, 39
R = isopropyl, 82, 40
R = 2-oxopropyl, 84, 41
R = methylthio, 84, 40
R = ethyl, 85, 40
R = chloro, 85, 44
R = 4-(trifluoromethyl)phenyl, 85, 36
R = phenyl, 86, 37
R = methyl, 86, 40
R = fluoro, 86, 49